Easiest reactions found, calculated (gas phase, electronic energies; reactants and products apart; from a machine-learned potential)

# C=C(/C=C/C(C)C)CN
* CC(C)C1C=C(CN)C1, Ea = 46.3 ± 0.6 kcal/mol, ΔE = 10.0 ± 0.6 kcal/mol
* C=C/C=C/C(C)C.C=N, Ea = 106.8 ± 0.6 kcal/mol, ΔE = 23.3 ± 0.6 kcal/mol
* C#CCN.C=CC(C)C, Ea = 113.0 ± 0.6 kcal/mol, ΔE = 42.4 ± 0.6 kcal/mol

---

# CC(C)(CCl)C(S)(C=O)CP
* CC(C)(CCl)[C@]1(CP)S[C@@H]1O, Ea = 40.3 ± 0.8 kcal/mol, ΔE = 3.7 ± 0.8 kcal/mol
* C=C(C)CCl.O/C=C(/S)CP, Ea = 52.6 ± 0.8 kcal/mol, ΔE = 25.3 ± 0.8 kcal/mol
* CC(C)(CCl)/C(C=O)=C/P.S, Ea = 66.2 ± 0.8 kcal/mol, ΔE = 14.3 ± 0.8 kcal/mol
* CC(C)(CCl)C1(S)COPC1, Ea = 68.3 ± 0.8 kcal/mol, ΔE = -18.7 ± 0.8 kcal/mol
* C=O.CC(C)(CCl)C(=S)CP, Ea = 72.9 ± 0.8 kcal/mol, ΔE = 22.2 ± 0.8 kcal/mol
* C=O.CC(C)(CCl)C1(S)CP1, Ea = 72.9 ± 2.1 kcal/mol, ΔE = 22.6 ± 0.8 kcal/mol
* CC(C)CCl.O=CC(=S)CP, Ea = 81.6 ± 0.9 kcal/mol, ΔE = 13.0 ± 0.8 kcal/mol

---

# C=CC(=C)OC
* COC1=CCC1, Ea = 46.0 ± 0.4 kcal/mol, ΔE = 8.6 ± 0.2 kcal/mol
* C=C[C-](C)[O+]=C, Ea = 58.3 ± 0.2 kcal/mol, ΔE = 40.5 ± 0.3 kcal/mol
* C=C=CC.C=O, Ea = 66.5 ± 0.3 kcal/mol, ΔE = 28.4 ± 0.3 kcal/mol
* C#CC=C.CO, Ea = 81.6 ± 0.2 kcal/mol, ΔE = 36.0 ± 0.3 kcal/mol

---

# CC(C)=C1OO1.OC(O)C(P)Br
* CC(C)=C=O.O=[PH2]C(Br)C(O)O, Ea = -0.2 ± 0.9 kcal/mol, ΔE = -98.9 ± 0.8 kcal/mol